Isomers by computed energy, kcal/mol (gas phase, no zero-point energy; best shapes found; from a machine-learned potential, ±0.7 kcal/mol)

isomer,energy
C[C@@]1(C=S)NC[SiH2]S[C@H]1Br,0
C[C@H]1NC[SiH2]S[C@]1(Br)C=S,0
C[C@@]12NC[SiH2]S[C@]1(Br)[C@H]2S,8
C=C1[C@H](S)[C@@]1(Br)S[SiH2]CN,35

isomer,energy
O=C1N=C(Cl)CC12C=CCC2,0
O=C1N=C(Cl)[C@@H]2[C@H]3CCC[C@]132,5
O=C=NC(Cl)/C=C1/C=CCC1,7
C/C(Cl)=N\C(=O)C1=CC=CC1,8
OC1=NC(Cl)=CC12C=CCC2,10
C/C=C\C=C1\CC(Cl)=NC1=O,11
O=C/N=C(/Cl)CC1=CC=CC1,19

isomer,energy
N#CN(N)CC(=O)C=O,0
N#COCC(=O)CN=N,16
C=C(O)C(N=N)OC#N,19
N#COC1C(=O)CN1N,21
N#CO/C=C(/O)CN=N,22

isomer,energy
C/C=C/NBS,0
CC/C=N/BS,9
CC/C=[NH+]/B[S-],20
C[C@@H](S)[C@@H]1BN1,49